Computed reactions, easiest found (gas phase, electronic energies; relative to separate molecules; ±2 kJ/mol)

product, barrier, reaction energy (kJ/mol)

From N#CCCN=C=O.[SiH4]
N#CCC/N=C/O[SiH3]	148	-135  (addition)
N#CCC/N=C\O[SiH3]	169	-116  (addition)
O=C=NCC/C=N/[SiH3]	215	-94  (addition)
N#CCC/N=C(/O)[SiH3]	306	-36  (addition)